Computed reactions, easiest found (gas phase, no zero-point energy; reactants and products apart; closed-shell steps only)

From C=CNC(=O)CCC

| product | barrier (kcal/mol) | reaction energy (kcal/mol) |
|---|---|---|
| C/C=N/C(=O)CCC | 73 ± 1 | +5 ± 1 |
| C=CN/C(O)=C/CC | 73 ± 1 | +25 ± 1 |
| C=CN.CCC=C=O | 80 ± 1 | +42 ± 1 |
| C/C=[NH+]/C([O-])=C/CC | 82 ± 1 | +35 ± 1 |
| C=CN=C=O.CCC | 88 ± 1 | +20 ± 1 |

---

From CC[C@@]1(ON)[C@@H]2CN21

| product | barrier (kcal/mol) | reaction energy (kcal/mol) |
|---|---|---|
| C=N/C=C(/CC)ON | 37 ± 1 | -24 ± 1 |
| CCC(=O)C1CN1N | 38 ± 2 | -44 ± 1 |
| C=C/N=C(/CC)ON | 56 ± 2 | -34 ± 1 |
| CCC1(ON)[C-]2C[NH+]21 | 57 ± 1 | +38 ± 1 |

---

From O=C=C1CC=C=CO1

| product | barrier (kcal/mol) | reaction energy (kcal/mol) |
|---|---|---|
| C#CC1CC(=O)C1=O | 18 ± 1 | -32 ± 1 |
| O=C=C1OC=C2CC12 | 56 ± 1 | +8 ± 1 |

---

From CC(C)=NSN.N=CC1(S)NO1

| product | barrier (kcal/mol) | reaction energy (kcal/mol) |
|---|---|---|
| C=C(C)N(SN)[C@@H](N)[C@@]1(S)NO1 | 38 ± 1 | -11 ± 1 |

---

From C=CC(=C)C(N)=O

| product | barrier (kcal/mol) | reaction energy (kcal/mol) |
|---|---|---|
| NC(=O)C1=CCC1 | 42 ± 1 | +8 ± 1 |
| C=CC(=C)C(=N)O | 46 ± 1 | +11 ± 1 |
| C=CC1(C)NC1=O | 66 ± 1 | +32 ± 1 |
| C=C=CC.N=C=O | 70 ± 1 | +28 ± 1 |
| C=CC=C.N=C=O | 80 ± 1 | +16 ± 1 |
| C=C1CCNC1=O | 85 ± 1 | -12 ± 1 |

---

From C=CCOC(=O)CB(O)O

| product | barrier (kcal/mol) | reaction energy (kcal/mol) |
|---|---|---|
| C=CCOC(=C)OB(O)O | 35 ± 1 | +6 ± 1 |
| C=C=O.C=CCOB(O)O | 39 ± 1 | +16 ± 1 |
| CC1CO/C(=C\B(O)O)O1 | 64 ± 1 | +4 ± 1 |
| C=CCO/C(O)=C/B(O)O | 68 ± 1 | +18 ± 1 |
| C=C=C.O=C(O)CB(O)O | 91 ± 1 | +25 ± 1 |

---

From C=CC(CC#N)OC(=O)CCl

| product | barrier (kcal/mol) | reaction energy (kcal/mol) |
|---|---|---|
| N#CC/C=C/COC(=O)CCl | 42 ± 1 | +1 ± 1 |
| C=C=CCC#N.O=C(O)CCl | 65 ± 1 | +27 ± 1 |
| C=C[C@@H]1C=C=N[C@](O)(CCl)O1 | 70 ± 1 | +62 ± 1 |
| C=CC(CC#N)O/C(O)=C\Cl | 72 ± 1 | +27 ± 1 |
| C[C@@H]1[C@@H](C#N)[C@@H]1OC(=O)CCl | 74 ± 1 | +6 ± 1 |
| N=C1CC=C(OC(=O)CCl)C1 | 115 ± 2 | 0 ± 1 |
| O=C(CCl)OC1=CCN=CC1 | 124 ± 2 | +3 ± 1 |

---

From C=CC(OC(=O)CC(C)(C)C)C(F)(F)F

| product | barrier (kcal/mol) | reaction energy (kcal/mol) |
|---|---|---|
| C[C@@H]1O/C(=C\C(C)(C)C)O[C@@H]1C(F)(F)F | 61 ± 1 | +14 ± 1 |
| C=CC(OC(=O)CC(C)(C)C)=C(F)F.F | 78 ± 1 | +30 ± 1 |
| C=C=CC(F)(F)F.CC(C)(C)CC(=O)O | 89 ± 1 | +25 ± 1 |

---

From C=CC(=C)Br

| product | barrier (kcal/mol) | reaction energy (kcal/mol) |
|---|---|---|
| BrC1=CCC1 | 45 ± 1 | +9 ± 1 |
| Br.C#CC=C | 66 ± 1 | +33 ± 1 |
| C=C1CC1Br | 72 ± 1 | +21 ± 1 |
| Br.C=C=C=C | 77 ± 2 | +42 ± 1 |

---

From C=C[C@@H](OC(=O)CN(C)C)[C@@H]1CO1

| product | barrier (kcal/mol) | reaction energy (kcal/mol) |
|---|---|---|
| CN(C)CC(=O)OC/C=C/C1CO1 | 45 ± 1 | -1 ± 1 |
| C=CC(OC(=O)CN(C)C)C(C)=O | 61 ± 2 | -28 ± 1 |
| C=C/C=C1/CO1.CN(C)CC(=O)O | 61 ± 1 | +16 ± 1 |
| C=C/C(=C/CO)OC(=O)CN(C)C | 67 ± 1 | -16 ± 1 |

---

From C[C@@H](O)[C@H](O)C(C)(C)NO

| product | barrier (kcal/mol) | reaction energy (kcal/mol) |
|---|---|---|
| C=CC(O)C(C)(C)NO.O | 75 ± 1 | +19 ± 1 |
| C/C(O)=C\C(C)(C)NO.O | 79 ± 1 | +15 ± 1 |
| C/C=C(/O)C(C)(C)NO.O | 84 ± 1 | +17 ± 1 |
| CC(C)(CO)NO.CC=O | 104 ± 1 | +18 ± 1 |

---

From C=CCOC(=O)Cc1cccs1

| product | barrier (kcal/mol) | reaction energy (kcal/mol) |
|---|---|---|
| C=C=C.O=C(O)Cc1cccs1 | 65 ± 1 | +25 ± 1 |
| C=CCOC(=O)/C=C\C=C/C=S | 71 ± 2 | +31 ± 1 |
| C=CCO.O=C=Cc1cccs1 | 75 ± 1 | +38 ± 1 |